Easiest reactions found, calculated (gas phase, no zero-point energy; products apart; closed-shell steps only; machine-learned potential, ±0.019 eV)

**NN1CC=C1F**

| product | reaction energy (eV) | barrier (eV) | kind |
|---|---|---|---|
| C=C/C(F)=N/N | -1.32 | 0.87 | ring opening |
| N=[N+]1CC[C-]1F | 0.34 | 3.04 | [1,4] hydrogen shift |


**CC#CCC(C)(CC)OC**

| product | reaction energy (eV) | barrier (eV) | kind |
|---|---|---|---|
| CC#C/C=C(/C)CC.CO | 0.56 | 2.71 | loss of methanol |
| C=C(CC)OC.C=C=CC | 0.97 | 2.88 |  |
| C=C(CC)CC#CC.CO | 0.80 | 2.95 | loss of methanol |
| C=C=C(C)C.CCC(C)=O | -0.07 | 3.93 |  |
| CC.CC#C/C=C(\C)OC | 0.62 | 4.66 | loss of ethane |


**CC/N=C/CCC=C=N**

| product | reaction energy (eV) | barrier (eV) | kind |
|---|---|---|---|
| CCN1CCCC1C#N | -1.37 | 1.82 |  |
| CC[NH+]1[CH-]CC=CC1=N | 1.55 | 2.53 |  |
| CC/N=C/CCCC#N | -1.26 | 2.89 |  |
| CCN/C=C\CC=C=N | 0.15 | 3.03 | [1,3] hydrogen shift |